Computed reactions and their energies (electronic energies, gas phase; products apart; closed-shell steps only; machine-learned potential, ±0.6 kcal/mol)

{"reactant": "C[C@@H]1NCC(=S)[C@H]1O", "reactions_kcal_mol": [{"product": "C[C@H]1[C@H](O)[C@]2(S)CN12", "reaction_energy": 31.3}, {"product": "C=C(S)C(O)C(C)=N", "reaction_energy": 3.8}, {"product": "C=CC(O)C(=S)CN", "reaction_energy": 15.5}, {"product": "CCNCC(=S)C=O", "reaction_energy": 13.3}, {"product": "C.OC1C=NCC1=S", "reaction_energy": 17.5, "type": "loss of methane"}]}